Lowest calculated barriers found (electronic energies, gas phase; products apart; closed-shell steps only)

From COCOC(C)(C)[SiH3]

| product | barrier (kJ/mol) | reaction energy (kJ/mol) |
|---|---|---|
| C=C(C)[SiH3].COCO | 255 ± 2 | 48 ± 2 |
| CC(C)=[SiH2].COCO | 286 ± 2 | 125 ± 2 |
| C.CC1(C)OCO[SiH2]1 | 303 ± 2 | -157 ± 2 |
| C=O.COC(C)(C)[SiH3] | 326 ± 2 | 70 ± 2 |

---

From CC(C)(F)[SiH2]C1(C)CO1

| product | barrier (kJ/mol) | reaction energy (kJ/mol) |
|---|---|---|
| CC(C=O)[SiH2]C(C)(C)F | 231 ± 9 | -96 ± 3 |
| C=C(C)[SiH2]C1(C)CO1.F | 241 ± 3 | 49 ± 3 |
| C=C(CO)[SiH2]C(C)(C)F | 242 ± 3 | -48 ± 3 |
| C/C(CO)=[SiH]/C(C)(C)F | 248 ± 3 | 41 ± 3 |
| C/C(CO)=[SiH]\C(C)(C)F | 252 ± 3 | 43 ± 3 |
| CC(C)=[SiH]C1(C)CO1.F | 293 ± 3 | 136 ± 3 |
| CC(C)(F)[SiH2]C1(C)[CH-][OH+]1 | 302 ± 3 | 280 ± 3 |